Isomers, calculated energies in kcal/mol (gas phase, no zero-point energy; best shapes found; from a machine-learned potential)

CC(C)=C=C/C=C/c1ccccc1 < C=C(C)C1=CC1Cc1ccccc1 < CC(C)=C1C=C1Cc1ccccc1
0, 21 ± 1, 26 ± 1

---

C=[N+](O)C([O-])=C=N < N=C=C1OCN1O < [NH+]#CC1OCN1[O-]
0, 2 ± 1, 17 ± 1

---

[SiH3]ON1CSCO1 < O=[N+]([O-])CSC[SiH3] < O=NOCSC[SiH3] < ON1CSC([SiH3])O1 ≈ [O-]/[N+](O)=C\SC[SiH3] < O=NCS(=O)C[SiH3] < C=[S+]CN([O-])O[SiH3] < O=[N+](C[S-])OC[SiH3]
0, 13 ± 1, 14 ± 1, 24 ± 1, 24 ± 1, 26 ± 1, 43 ± 2, 60 ± 1

---

C=C1CC[C@H](N)[C@H](F)C1=C < CC/C(C)=C1/CN=CC1F < C=C(CF)/C(C)=C\CC=N < CC1=C2CN[C@@H](CC1)[C@@H]2F < C=CNC/C(=C\F)C(=C)C
0, 3 ± 1, 20 ± 1, 22 ± 1, 24 ± 1